Easiest reactions found, calculated (gas phase, electronic energies; closed-shell steps only; from a machine-learned potential, ±3 kJ/mol)

C=C1COOC(NC=O)O1

| product | barrier (kJ/mol) | reaction energy (kJ/mol) | kind |
|---|---|---|---|
| CC(=O)COO/C=N/C=O | 192 | 23 |  |
| C=C1COOC(/N=C/O)O1 | 200 | 43 | [1,3] hydrogen shift |
| C=C(O)COO/C=N/C=O | 240 | 54 |  |